Calculated reactions (electronic energies, gas phase; relative to separate molecules; closed-shell steps only)

reactant: CC1[NH:1][CH2:2][O:3][N:4]1C(F)=[C:5]=O
product: CC1[NH:1][C:5](=O)C(F)=[N:4]1.[CH2:2]=[O:3]
bonds: broken N1–C2, O3–N4; formed N1–C5
barrier: 8.1 ± 0.7 kcal/mol

reactant: CC1N[CH2:1][O:2][N:3]1C(F)=[C:4]=O
product: CC(N[CH:1]=[O:2])/[N:3]=C(/F)[CH:4]=O
bonds: broken C1–H5, O2–N3; formed C4–H5
barrier: 21.3 ± 0.7 kcal/mol

reactant: C[CH:1]1NCO[N:2]1C(F)=[C:3]=O
product: C[CH:1]1NCO[N:2]=C(F)[C:3]1=O
bonds: broken C1–N2; formed C1–C3
barrier: 58.4 ± 2.1 kcal/mol

* * *

reactant: C[C@@H]1C[C@H](O)[S:1][C@@H:2]1[NH2:3]
product: C[C@H](C[C@H](O)[SH:1])[CH:2]=[NH:3]
bonds: broken S1–C2, N3–H4; formed S1–H4
barrier: 44.6 ± 0.6 kcal/mol

reactant: C[C@@H]1C[C@H:1]([OH:2])[S:3][C@@H:4]1N
product: C[C@H](C[CH:1]=[S:3])[C@@H:4](N)[OH:2]
bonds: broken C1–O2, S3–C4; formed O2–C4
barrier: 45.9 ± 0.6 kcal/mol

reactant: C[C@@H]1C[C@H:1]([OH:2])[S:3][C@@H]1N
product: C[C@H](C[CH:1]=[O:2])[C@@H](N)[SH:3]
bonds: broken C1–S3, O2–H4; formed S3–H4
barrier: 52.2 ± 0.6 kcal/mol

reactant: C[C@H]1[C@@H](N)S[C@@H:2]([OH:3])[CH2:1]1
product: C[C@H]1[C@@H](N)S[CH:2]=[CH:1]1.[OH2:3]
bonds: broken C1–H4, C2–O3; formed O3–H4
barrier: 69.0 ± 0.6 kcal/mol

reactant: C[C@H]1[C@@H](N)S[C@@H:2]([OH:3])[CH2:1]1
product: CC(C(N)S[CH:2]=[O:3])[CH3:1]
bonds: broken C1–C2, O3–H4; formed C1–H4
barrier: 88.0 ± 0.6 kcal/mol

* * *

reactant: CC[N:3]([N:2](C)C(F)=[CH2:1])[CH3:4]
product: C/[N:2]=C(/F)[CH3:1].CC[N:3]=[CH2:4]
bonds: broken N2–N3, C4–H5; formed C1–H5
barrier: 39.2 ± 0.7 kcal/mol

reactant: CC[N:3]([N:2](C)C(F)=[CH2:1])[CH3:4]
product: C/[N:2]=C(\F)[CH3:1].CC[N:3]=[CH2:4]
bonds: broken N2–N3, C4–H5; formed C1–H5
barrier: 41.4 ± 0.7 kcal/mol

reactant: C=C(F)N(C)[N:1](C)[CH2:2][CH3:3]
product: C=C(F)N(C)[NH:1]C.[CH2:2]=[CH2:3]
bonds: broken N1–C2, C3–H4; formed N1–H4
barrier: 72.8 ± 0.7 kcal/mol

reactant: CN(C[CH3:3])N(C)[C:2](F)=[CH2:1]
product: CN1C[CH2:3][C:2](F)([CH3:1])N1C
bonds: broken C3–H4; formed C1–H4, C2–C3
barrier: 75.2 ± 0.6 kcal/mol

* * *

reactant: CN(/C(O)=C\N)[CH:1]1[CH2:2][O:3]1
product: CN(/C(O)=C\N)[CH2:1][CH:2]=[O:3]
bonds: broken C1–O3, C2–H4; formed C1–H4
barrier: 41.7 ± 0.7 kcal/mol

* * *

reactant: C[C@@H]1C[O:1][NH:2]S[C@H]1C
product: C[C@H](C[O-:1])[C@H](C)[S+]=[NH:2]
bonds: broken O1–N2
barrier: 41.1 ± 2.1 kcal/mol

reactant: C[C@@H]1CO[NH:1][S:2][C@H:3]1C
product: CC1CO[NH+:1]([S-:2])[CH:3]1C
bonds: broken S2–C3; formed N1–C3
barrier: 62.2 ± 2.1 kcal/mol

reactant: C[C@@H]1S[NH:3][O:2][CH2:1][C@H]1C
product: CC1S[NH+:3]([O-:2])[CH2:1]C1C
bonds: broken C1–O2; formed C1–N3
barrier: 63.4 ± 2.1 kcal/mol

* * *

reactant: C/C(CO)=N/P.Cl[CH:3]1C=[C:2]1[OH:1]
product: C/C(CO)=N/P.Cl[CH2:3]C=[C:2]=[O:1]
bonds: broken O1–H4, C2–C3; formed C3–H4
barrier: 14.1 ± 0.8 kcal/mol

* * *

reactant: C[C:1]1(C([SiH3])=[O:2])COC[CH2:3][O:4]1
product: C/[C:1](COC[CH:3]=[O:4])=C(\[SiH3])[OH:2]
bonds: broken C1–O4, C3–H5; formed O2–H5
barrier: 59.5 ± 2.1 kcal/mol

reactant: CC1(C(=[O:1])[SiH3:2])COCCO1
product: CC1(C([OH:1])=[SiH2:2])COCCO1
bonds: broken Si2–H3; formed O1–H3
barrier: 60.1 ± 0.7 kcal/mol

reactant: O=C([SiH3])[C:2]1([CH3:1])COCC[O:3]1
product: O=C([SiH3])[C:2](COCC[OH:3])=[CH2:1]
bonds: broken C1–H4, C2–O3; formed O3–H4
barrier: 69.2 ± 0.7 kcal/mol

reactant: O=[C:3]([SiH3])[C:2]1([CH3:1])COCCO1
product: C1CO[C:2](=[CH2:1])CO1.O=[CH:3][SiH3]
bonds: broken C1–H4, C2–C3; formed C3–H4
barrier: 74.8 ± 0.7 kcal/mol

reactant: CC1(C(=O)[SiH3])C[O:1][CH2:2][CH2:3]O1
product: CC(C[OH:1])(O[CH:3]=[CH2:2])C(=O)[SiH3]
bonds: broken O1–C2, C3–H4; formed O1–H4
barrier: 79.5 ± 0.7 kcal/mol

reactant: CC1(C(=O)[SiH3])CO[CH2:1][CH2:2][O:3]1
product: CC(CO[CH:1]=[CH2:2])(C(=O)[SiH3])[OH:3]
bonds: broken C1–H4, C2–O3; formed O3–H4
barrier: 84.2 ± 0.7 kcal/mol

* * *

reactant: CCOC[C@H]1[CH2:1][C@@:2]1(N)[SH:3]
product: CCOCC([CH3:1])[C:2](N)=[S:3]
bonds: broken C1–C2, S3–H4; formed C1–H4
barrier: 53.3 ± 0.6 kcal/mol

* * *

reactant: C=C1[C@H](C)N=CO[C@@H:1]1[S:2][OH:3]
product: C=C1C(C)N=CO[C:1]1=[S:2].[OH2:3]
bonds: broken C1–H4, S2–O3; formed O3–H4
barrier: 57.2 ± 0.7 kcal/mol

reactant: C=C1[C@H](C)N=[CH:1][O:2][C@@H:3]1SO
product: C=C(C(C)N=[CH2:1])[C:3](SO)=[O:2]
bonds: broken C1–O2, C3–H4; formed C1–H4
barrier: 74.7 ± 0.8 kcal/mol

* * *

reactant: CC#C/[C:1](CC)=C(\O)[NH:2]C
product: CC#C[CH:1](CC)/C(O)=[N:2]/C
bonds: broken N2–H3; formed C1–H3
barrier: 62.3 ± 0.7 kcal/mol

reactant: CC#C/C(CC)=[C:1](\[OH:2])[NH:3]C
product: CC#CC(CC)=[C:1]=[N:3]C.[OH2:2]
bonds: broken C1–O2, N3–H4; formed O2–H4
barrier: 65.2 ± 0.7 kcal/mol

* * *

reactant: F/C(=C(\OCBr)[NH2:1])[CH2:2][OH:3]
product: FC(C(OCBr)=[NH:1])=[CH2:2].[OH2:3]
bonds: broken N1–H4, C2–O3; formed O3–H4
barrier: 34.5 ± 0.7 kcal/mol

reactant: F/[C:2](C[OH:3])=C(\OCBr)[NH2:1]
product: F[CH:2](C[OH:3])C(OCBr)=[NH:1]
bonds: broken N1–H4, O3–H5; formed C2–H5, O3–H4
barrier: 55.0 ± 0.7 kcal/mol

reactant: O[CH2:2]/C(F)=C(/OCBr)[NH2:1]
product: O/[CH:2]=C(\F)C(OCBr)=[NH:1].[H:3][H:4]
bonds: broken N1–H3, C2–H4; formed H3–H4
barrier: 58.9 ± 0.6 kcal/mol

reactant: OC/C(F)=[C:2](\[NH2:1])[O:3]CBr
product: BrC[OH:3].OCC(F)=[C:2]=[NH:1]
bonds: broken N1–H4, C2–O3; formed O3–H4
barrier: 65.1 ± 0.6 kcal/mol

reactant: N/C(OCBr)=[C:1](/[F:2])[CH2:3]O
product: NC(OCBr)=[C:1]=[CH:3]O.[FH:2]
bonds: broken C1–F2, C3–H4; formed F2–H4
barrier: 75.6 ± 0.6 kcal/mol

reactant: N/[C:1](OCBr)=[C:2](/F)C[OH:3]
product: N[C@@H:1](OCBr)[C@@:2]1(F)C[O:3]1
bonds: broken O3–H4; formed C1–H4, C2–O3
barrier: 77.6 ± 0.6 kcal/mol

* * *

reactant: C/N=N/S[NH:1][C@]1([NH2:2])C[C@H]1C
product: C/N=N/S[N-:1][C@]1([NH3+:2])C[C@H]1C
bonds: broken N1–H3; formed N2–H3
barrier: 44.4 ± 0.7 kcal/mol

reactant: C/N=N/S[NH:1][C@@:2]1(N)[C@H](C)[CH2:3]1
product: C/N=N/S/[N:1]=[C:2](\N)C(C)[CH3:3]
bonds: broken N1–H4, C2–C3; formed C3–H4
barrier: 50.6 ± 0.7 kcal/mol

reactant: C[C@@H]1C[C@@]1(N)NS/[N:2]=N/[CH3:1]
product: C[C@@H]1C[C@@]1(N)NS[NH:2]N=[CH2:1]
bonds: broken C1–H3; formed N2–H3
barrier: 66.4 ± 0.7 kcal/mol